Isomers, calculated energies in kcal/mol (gas phase, electronic energies; best shapes found; machine-learned potential)

CO/C([O-])=C\C(C)=O < CO/C(C)=C\C(=O)[O-] < C=C(O)/C=C(/[O-])OC < COC([O-])=C=C(C)O
0.0, 10.4 ± 0.3, 18.0 ± 0.3, 40.1 ± 0.3

N=C1C=CC(N)O1 < N=C1CC=C(N)O1 ≈ Nc1ccc(N)o1 < N/C([O-])=C/C=C=[NH2+]
0.0, 1.8 ± 0.5, 1.8 ± 0.5, 31.9 ± 0.5

C=C=C(F)C(N)F < NC(F)C#CCF < NC(F)C1=C(F)C1
0.0, 1.8 ± 0.5, 21.8 ± 0.5

CCC(=O)C(=S)CC < CCC(=O)C1(S)CC1 < CCC1(O)CCC1=S < CCC1(O)CC=C1S
0.0, 7.1 ± 0.6, 13.4 ± 0.6, 20.6 ± 0.6

COCO/C(C)=C1\C=CC=[NH+]1 < COCC1C=C[NH+]=C1C(C)=O < CO[C@@H]1[C@@H]2C=[NH+]/C(=C(\C)O)[C@@H]21
0.0, 11.0 ± 0.8, 19.1 ± 0.8

O/C(Cl)=C1/CS1 < O=S1C/C1=C\Cl < OSCC#CCl
0.0, 20.1 ± 0.4, 24.0 ± 0.4